Calculated reaction path (gas phase, electronic energies; ±1.3 kcal/mol)

C=C[C@H]1C[C@@H](N)C1 → NC1CC=CCC1 ([1,3] shift of a group)

Reactant (Å):
C -1.682 1.438 1.663
C -1.790 0.331 0.927
C -0.647 -0.490 0.439
C 0.803 0.020 0.576
C 1.102 -0.613 -0.794
N 1.947 0.160 -1.687
C -0.406 -0.585 -1.091
H -2.558 1.985 1.981
H -0.719 1.822 1.968
H -2.777 -0.019 0.645
H -0.726 -1.499 0.850
H 1.385 -0.305 1.437
H 0.844 1.106 0.487
H 1.433 -1.649 -0.660
H 2.897 0.182 -1.339
H 1.987 -0.280 -2.599
H -0.846 -1.421 -1.632
H -0.666 0.355 -1.576

Transition state (Å), 54.3 kcal/mol above it:
C -1.950 1.357 1.282
C -1.692 0.018 1.506
C -0.523 -0.658 1.193
C 0.685 -0.058 0.556
C 0.886 -0.515 -0.894
N 2.186 0.009 -1.350
C -0.189 0.004 -1.784
H -2.901 1.786 1.562
H -1.224 2.011 0.823
H -2.479 -0.566 1.966
H -0.483 -1.719 1.411
H 1.574 -0.347 1.125
H 0.648 1.032 0.563
H 0.855 -1.612 -0.915
H 2.934 -0.433 -0.828
H 2.330 -0.225 -2.324
H -0.553 -0.573 -2.620
H -0.526 1.025 -1.676

Product (Å), at -20.3 kcal/mol:
C -1.542 0.739 0.144
C -1.501 -0.369 1.155
C -0.311 -0.860 1.510
C 0.912 -0.293 0.852
C 0.714 -0.224 -0.665
N 1.830 0.521 -1.252
C -0.616 0.452 -1.050
H -2.556 0.920 -0.207
H -1.210 1.663 0.628
H -2.417 -0.739 1.595
H -0.220 -1.651 2.242
H 1.799 -0.885 1.079
H 1.104 0.723 1.211
H 0.681 -1.260 -1.020
H 2.705 0.054 -1.046
H 1.746 0.538 -2.261
H -1.145 -0.183 -1.761
H -0.390 1.391 -1.558

Bond lengths, start to saddle to product (Å; atoms in order): C3–C7 1.55, 3.07, 2.89; C1–C7 3.65, 3.79, 1.54